Isomers by computed energy, kcal/mol (electronic energies, gas phase; best shapes found; machine-learned potential)

N=C=COC(O)=S < NC#COC(=O)S < NC#COC(O)=S < N=C=C1OC1(O)S
0.0, 9.3 ± 0.5, 18.3 ± 0.5, 33.5 ± 0.5

N#CC(=N)C(F)CO < N=CC(=N)C(F)C=O < N=C(F)C1=CCON1 < N=C=C1NOCC1F < N=C(C#[NH+])C(F)C[O-]
0.0, 8.0 ± 0.6, 32.3 ± 0.6, 54.8 ± 0.6, 86.8 ± 2.1

CC1=CC=CC(=N)C1 < C=C1C=CCC(=N)C1 < C=C(/C=C\C)CC#N < C=C(C)/C=C\CC#N
0.0, 4.8 ± 0.6, 11.6 ± 0.6, 12.5 ± 0.6

C[C@@H]1N=CC[C@]12C[SiH2]2 < C=C/[N+](C)=C/C1C[SiH-]1 < C=CN(C)/C=C1\C[SiH2]1 < C/C=[N+](/C)[CH-]C1=C[SiH2]1
0.0, 25.8 ± 0.6, 26.5 ± 0.6, 44.9 ± 0.6